Calculated reactions, lowest barriers found (gas phase, no zero-point energy; relative to separate molecules)

# CCC1(P)CN1.N=C1CCSS1

| product | barrier (eV) | reaction energy (eV) |
|---|---|---|
| CC[C@]1(P[C@@]2(N)CCSS2)CN1 | 1.88 ± 0.09 | -0.67 ± 0.04 |